Calculated reactions, lowest barriers found (gas phase, no zero-point energy; relative to separate molecules; products apart, ions in contact; closed-shell steps only)

From CCN(CCNC)OCF

| product | reaction energy (kJ/mol) | barrier (kJ/mol) | kind |
|---|---|---|---|
| CCNCCNC.O=CF | -128 ± 3 | 222 ± 9 |  |
| C/C=N/CCNC.OCF | -79 ± 3 | 224 ± 3 |  |
| CC/N=C/CNC.OCF | -71 ± 3 | 226 ± 3 |  |
| CC/N=C\CNC.OCF | -54 ± 3 | 236 ± 3 |  |
| C/C=N\CCNC.OCF | -66 ± 3 | 242 ± 3 |  |
| CNCCN(C)COCF | -107 ± 3 | 337 ± 3 |  |

From C=C=C(F)/C(S)=C\C(C)SS

| product | reaction energy (kJ/mol) | barrier (kJ/mol) | kind |
|---|---|---|---|
| C=C/C(F)=C(S)\C=C(\C)SS | -93 ± 3 | 108 ± 3 | [1,5] hydrogen shift |
| C=C=C(F)C(=S)CC(C)SS | -18 ± 3 | 231 ± 3 | [1,3] hydrogen shift |
| C=C(C)/C(F)=C(S)\C=C/SS | -79 ± 3 | 274 ± 3 | [1,5] shift of a group |

From CC(Cl)CN=C=O

| product | reaction energy (kJ/mol) | barrier (kJ/mol) | kind |
|---|---|---|---|
| C=CCN=C=O.Cl | 93 ± 2 | 249 ± 2 | loss of hydrogen chloride |
| C/C=C\N=C=O.Cl | 70 ± 2 | 249 ± 2 | loss of hydrogen chloride |
| C/C=C/N=C=O.Cl | 72 ± 2 | 254 ± 2 | loss of hydrogen chloride |
| CC(CCl)N=C=O | 1 ± 2 | 269 ± 2 |  |
| C=C(C)Cl.N#CO | 175 ± 2 | 280 ± 2 |  |
| C=CCl.C=NC=O | 206 ± 2 | 329 ± 2 |  |
| O=C=NCCCCl | 8 ± 2 | 331 ± 2 |  |
| C=C(C)Cl.N=C=O | 72 ± 2 | 332 ± 2 | loss of isocyanic acid |
| OC1=NCC(Cl)C1 | 9 ± 2 | 350 ± 2 |  |
| CC(Cl)/C=N/C=O | 75 ± 2 | 367 ± 2 | [1,3] hydrogen shift |

From C=C1C2=C1C2=O.N=NP1[C@@H]2O[C@@H]21

| product | reaction energy (kJ/mol) | barrier (kJ/mol) | kind |
|---|---|---|---|
| N=[N+]=P1=C2C([O-])=C=C2C[C@@H]2O[C@@H]21 | -339 ± 4 | 78 ± 4 |  |

From NC1C(=O)OC([O-])=C1C(F)F

| product | reaction energy (kJ/mol) | barrier (kJ/mol) | kind |
|---|---|---|---|
| N.O=C1OC([O-])=C=C1C(F)F | 127 ± 3 | 230 ± 3 | loss of ammonia |

From CON(CF)C(C)(N)N[SiH3]

| product | reaction energy (kJ/mol) | barrier (kJ/mol) | kind |
|---|---|---|---|
| CC(=N)N[SiH3].CONCF | 27 ± 3 | 198 ± 3 |  |
| CC(N)(/N=C\F)N[SiH3].CO | -91 ± 3 | 268 ± 3 | loss of methanol |
| CON(CF)C(C)=N.N[SiH3] | 40 ± 3 | 283 ± 3 |  |